Calculated reactions, lowest barriers found (electronic energies, gas phase; reactants and products apart; ±0.3 kcal/mol)

reactant: CCOC(=O)OC.O
product: CCO.COC(=O)O
barrier: 51.2 kcal/mol
reaction energy: 3.9 kcal/mol

reactant: CCOC(=O)OC.O
product: CCOC(=O)O.CO
barrier: 52.6 kcal/mol
reaction energy: 3.9 kcal/mol